Lowest calculated barriers found (gas phase, no zero-point energy; products apart; machine-learned potential, ±0.6 kcal/mol)

Start: CC(OC=N)C(=O)S

| product | barrier (kcal/mol) | reaction energy (kcal/mol) | kind |
|---|---|---|---|
| CC(OC=N)C(O)=S | 36.0 | 2.8 | [1,3] hydrogen shift |
| CC1OC=NC1=O.S | 40.7 | 3.3 | loss of hydrogen sulfide |
| C[C@H]1O[C@H](N)SC1=O | 41.0 | -8.3 |  |
| C[C@H]1OC=N[C@@]1(O)S | 48.2 | 0.8 |  |
| CC(O)C(=O)SC=N | 54.8 | 3.5 |  |
| C/C=C(\S)ONC=O | 74.1 | 47.3 | [3,3] sigmatropic shift |
| C/C(OC=N)=C(\O)S | 75.8 | 20.6 | [1,3] hydrogen shift |